Retro-[4+2] cycloaddition: 10 computed examples (gas phase, no zero-point energy; products apart; closed-shell steps only; from a machine-learned potential)

(barrier, reaction energy; kJ/mol)
- NC1=C2CC2CON1 → C=O.N=C(N)C1=CC1: 110 ± 3, -42 ± 2
- BrC1=C=COCO1 → C=O.O=CC#CBr: 138 ± 2, -4 ± 2
- O=C(O)C1=C=C(S)CC(O)O1 → C=CO.O=C(O)C(=O)C#CS: 156 ± 4, 55 ± 3
- CCCBC1=CNNC(O)S1 → CCCBC(=S)C=N.N=CO: 177 ± 3, 32 ± 3
- CCC1COC(Cl)=CO1 → C=CCC.O=CC(=O)Cl: 201 ± 3, 38 ± 3
- O=C1OCC=NC1(O)F → C=C/N=C(/O)F.O=C=O: 216 ± 3, -53 ± 3
- CO[C@H]1C(N)=CCO[C@H]1C → C=C/C(N)=C\OC.CC=O: 217 ± 3, 109 ± 3
- CC(O)(Cl)C1=CCN=CC1 → C#N.C=CC(=C)C(C)(O)Cl: 229 ± 3, 116 ± 3
- CC(=O)C1=NOC(C)CN1 → C=CC.CC(=O)C(=N)N=O: 299 ± 3, 250 ± 9
- CC1(C)C=C(F)CCC1 → C=C.C=C(F)C=C(C)C: 304 ± 3, 189 ± 3